[R]C=C=C with ammonium (hydrogen transfer between molecules): computed barriers for 6 substituents R (gas phase, electronic energies; relative to the pair in contact; products in contact; lowest routes found; from a machine-learned potential)

R = 4-methoxyphenyl: C=C=Cc1ccc(OC)cc1.[NH4+] → C=CC=C1C=CC(=[O+]C)C=C1.N

| R | barrier (eV) | reaction energy (eV) |
|---|---|---|
| cyclopropyl | 0.74 ± 0.02 | 0.03 ± 0.02 |
| methyl | 0.97 ± 0.02 | 0.51 ± 0.02 |
| 4-chlorophenyl | 0.89 ± 0.04 | -0.11 ± 0.04 |
| mercapto | 0.72 ± 0.02 | 0.15 ± 0.02 |
| 4-pyridyl | 0.82 ± 0.03 | 0.33 ± 0.03 |
| 4-methoxyphenyl | 0.71 ± 0.04 | -0.49 ± 0.04 |